Easiest computed reactions found for COC(=O)OCCO, by partner (electronic energies, gas phase; reactants and products apart; closed-shell steps only; machine-learned potential, ±0.7 kcal/mol)

| partner | products | barrier (kcal/mol) | reaction energy (kcal/mol) |
|---|---|---|---|
| hydrogen chloride | COC(O)(Cl)OCCO | 18 | +11 |
| boron trifluoride | COB(F)F.O=C(F)OCCO | 38 | +22 |
| silane | COC(O[SiH3])OCCO | 43 | -19 |
| hydroxylamine | CO.O=C(NO)OCCO | 44 | +3 |